Computed reactions, easiest found (electronic energies, gas phase; products apart; closed-shell steps only; from a machine-learned potential)

From CNOC(F)=C(Br)Br
  C=N.O=C(F)C(Br)Br   activation energy 18.0 ± 0.6 kcal/mol; ΔE = -40.0 ± 0.6 kcal/mol
  CNC(Br)(Br)C(=O)F   activation energy 19.0 ± 2.1 kcal/mol; ΔE = -62.7 ± 0.6 kcal/mol

---

From COC[C@@H]1O[C@@H]1C
  COCCC(C)=O   activation energy 59.0 ± 2.0 kcal/mol; ΔE = -27.1 ± 0.3 kcal/mol
  CCC(=O)COC   activation energy 61.0 ± 2.0 kcal/mol; ΔE = -25.1 ± 0.3 kcal/mol
  C=CC(O)COC   activation energy 62.6 ± 0.3 kcal/mol; ΔE = -10.8 ± 0.3 kcal/mol

---

From CC[C@@H](P)[C@H](C)O
  C=CC(P)CC.O   activation energy 69.2 ± 0.5 kcal/mol; ΔE = 13.7 ± 0.5 kcal/mol
  C/C=C/C(C)O.P   activation energy 70.6 ± 0.5 kcal/mol; ΔE = 22.3 ± 0.5 kcal/mol
  CC[C@H](O)[C@@H](C)P   activation energy 82.2 ± 0.5 kcal/mol; ΔE = 0.0 ± 0.5 kcal/mol
  CCCC(C)=O.P   activation energy 84.2 ± 0.5 kcal/mol; ΔE = 7.7 ± 0.5 kcal/mol
  CC=O.CCCP   activation energy 87.0 ± 0.5 kcal/mol; ΔE = 12.8 ± 0.5 kcal/mol
  C.CCC(P)C=O   activation energy 90.4 ± 0.5 kcal/mol; ΔE = 8.9 ± 0.5 kcal/mol

---

From C[C@@H]1NC[C@@H]1N
  C=CC(N)CN   activation energy 66.4 ± 0.5 kcal/mol; ΔE = -6.5 ± 0.4 kcal/mol
  C=CNC[CH-][NH3+]   activation energy 70.9 ± 0.4 kcal/mol; ΔE = 55.5 ± 0.4 kcal/mol
  C[C@@H]1N[CH-][C@@H]1[NH3+]   activation energy 78.2 ± 0.4 kcal/mol; ΔE = 77.7 ± 0.4 kcal/mol
  CNC(C)C=N   activation energy 90.0 ± 0.4 kcal/mol; ΔE = -6.9 ± 0.4 kcal/mol